Lowest calculated barriers found (electronic energies, gas phase; products apart; from a machine-learned potential)

{
  "reactant": "CC1(C)ONC1(O)S",
  "reactions_kcal_mol": [
    {
      "product": "CC(C)(ON)C(O)=S",
      "barrier": 32.5,
      "reaction_energy": -14.7,
      "error": 0.6
    },
    {
      "product": "CC1(C)ONC1=S.O",
      "barrier": 35.5,
      "reaction_energy": 3.0,
      "error": 0.6,
      "type": "loss of water"
    },
    {
      "product": "CC1(C)ONC1=O.S",
      "barrier": 36.4,
      "reaction_energy": 0.1,
      "error": 0.6,
      "type": "loss of hydrogen sulfide"
    },
    {
      "product": "CC1(C)OC1(O)NS",
      "barrier": 46.3,
      "reaction_energy": -25.3,
      "error": 2.1
    },
    {
      "product": "CC(C)ONC(O)=S",
      "barrier": 66.5,
      "reaction_energy": -20.2,
      "error": 0.6
    }
  ]
}